Computed activation energies (electronic energies, gas phase; relative to separate molecules; from a machine-learned potential, ±0.7 kcal/mol)

product, barrier (kcal/mol)

C/C(O)=C/CF.N/C(S)=N/O
CC(O)(CCF)N(O)C(N)=S	20.3  (addition)
C[C@](O)(/C=C/F)N(O)[C@H](N)S	50.4  (addition)


CCCN(C(C)=S)C1=CS1
CCC[N+](=C=C[S-])C(C)=S	5.8  (ring opening)
CCCN1C(=S)CCC1=S	19.4
CC(=S)N1CC(C)CC1=S	30.0


CC/N=C(\CO)NC
CCN/C(CO)=N/C	47.5  ([1,3] hydrogen shift)
CCN=C=NC.CO	98.9  (loss of methanol)
C=O.CC/N=C/NC	101.3  (loss of formaldehyde)


C[C@H]1CO[C@@](C)(S)N(C)C1
CC1COC(C)([S-])[NH+](C)C1	29.0  ([1,3] hydrogen shift)
C=C1OCC(C)CN1C.S	31.6  (loss of hydrogen sulfide)
CC(=S)N(C)CC(C)CO	39.5
C.CC1COC(=S)N(C)C1	80.2  (loss of methane)
C=C(C)CN(C)C(C)(O)S	84.0